Computed reactions and their energies (gas phase, no zero-point energy; products apart; closed-shell steps only; from a machine-learned potential, ±2 kJ/mol)

reaction, reaction energy (kJ/mol)
C=C=C(C)C(S)CC >> C=C(S)/C(C)=C\CC  -53
C=C=C(C)C(S)CC >> C#C/C(C)=C\CC.S  79
C=C=C(C)C(S)CC >> C=C=C(C)C=S.CC  70
CC#CC(C)P(C)N >> C=PN.CC=C=CC  126
COC/C(OC)=C(\C)Cl >> C=C(OC)C(C)Cl.C=O  16
COC/C(OC)=C(\C)Cl >> C=C(Cl)C(=C)OC.CO  44